Lowest calculated barriers found (electronic energies, gas phase; reactants and products apart; closed-shell steps only; machine-learned potential)

CC[C@@](C)(Cl)[C@](C)(CF)SC
* C=C(CC)C(C)(CF)SC.Cl, ΔE 16 ± 1 kcal/mol, barrier 43 ± 1 kcal/mol
* C/C=C(\C)C(C)(CF)SC.Cl, ΔE 15 ± 1 kcal/mol, barrier 57 ± 1 kcal/mol
* C/C=C(\C)Cl.CSC(C)CF, ΔE 19 ± 1 kcal/mol, barrier 106 ± 1 kcal/mol

CCC(CC)C(C)/C=C\N
* CCC(CC)/C(C)=C/C=N.[H][H], ΔE 26 ± 1 kcal/mol, barrier 72 ± 1 kcal/mol
* C.CCC(/C=C\C=N)CC, ΔE 14 ± 1 kcal/mol, barrier 73 ± 1 kcal/mol

CC(CNCO)/C(Cl)=C/Cl
* C=O.CC(CN)/C(Cl)=C/Cl, ΔE 17 ± 1 kcal/mol, barrier 43 ± 1 kcal/mol
* C=NCC(C)/C(Cl)=C/Cl.O, ΔE 11 ± 1 kcal/mol, barrier 57 ± 1 kcal/mol
* C/C=C(/Cl)CCl.C=NCO, ΔE 23 ± 1 kcal/mol, barrier 57 ± 1 kcal/mol
* C[C@@H]1CNCO[C@@H](Cl)[C@@H]1Cl, ΔE -14 ± 1 kcal/mol, barrier 67 ± 1 kcal/mol
* C[C@@H]1CNCO[C@H](Cl)[C@H]1Cl, ΔE -10 ± 1 kcal/mol, barrier 70 ± 1 kcal/mol
* C=NCO.CC/C(Cl)=C/Cl, ΔE 23 ± 1 kcal/mol, barrier 106 ± 1 kcal/mol

C=C(S)CC(=O)OP
* C=C1CC(O)(OP)S1, ΔE 19 ± 1 kcal/mol, barrier 43 ± 1 kcal/mol
* C=C1CC(=O)S1.OP, ΔE 20 ± 1 kcal/mol, barrier 49 ± 1 kcal/mol
* CC1(S)CC(=O)OP1, ΔE -22 ± 1 kcal/mol, barrier 49 ± 1 kcal/mol
* OC1(OP)CC(=S)C1, ΔE 23 ± 1 kcal/mol, barrier 51 ± 1 kcal/mol
* C=C(O)OP.C=C=S, ΔE 49 ± 1 kcal/mol, barrier 55 ± 1 kcal/mol
* CC(=S)CC(=O)OP, ΔE -3 ± 1 kcal/mol, barrier 58 ± 1 kcal/mol
* C=C(S)/C=C(\O)OP, ΔE 20 ± 1 kcal/mol, barrier 77 ± 1 kcal/mol
* POC1CC(=S)CO1, ΔE 12 ± 1 kcal/mol, barrier 86 ± 1 kcal/mol

C/C=C(/C#N)C(=S)N=N
* C/C=C(\[C]S)C#N.N#N, ΔE -15 ± 1 kcal/mol, barrier 16 ± 1 kcal/mol
* CCC(=C=S)C#N.N#N, ΔE -52 ± 1 kcal/mol, barrier 21 ± 1 kcal/mol
* C=C/C(C#N)=C(/S)N=N, ΔE -6 ± 1 kcal/mol, barrier 59 ± 1 kcal/mol

C=C(C=O)CP.NC(O)C1C=C1
* N[C@@H](O)[C@H]1[C@@H]2CC(CP)=CO[C@@H]21, ΔE -51 ± 1 kcal/mol, barrier 16 ± 1 kcal/mol
* C[C@@](C=O)(CP)O[C@@H](N)C1C=C1, ΔE -12 ± 1 kcal/mol, barrier 55 ± 1 kcal/mol

CC/C=C(\C)O/N=C\NC
* CC/C=C(\C)ON[C]NC, ΔE 23 ± 1 kcal/mol, barrier 65 ± 1 kcal/mol
* CC#CCC.CNCN=O, ΔE 47 ± 1 kcal/mol, barrier 80 ± 1 kcal/mol
* C=C=CCC.CNCN=O, ΔE 50 ± 1 kcal/mol, barrier 83 ± 1 kcal/mol

CSC(=C=O)C(O)CO
* CSC1=C(O)OCC1O, ΔE -12 ± 1 kcal/mol, barrier 44 ± 1 kcal/mol
* CS[C@@H]1C(=O)OC[C@@H]1O, ΔE -28 ± 1 kcal/mol, barrier 50 ± 1 kcal/mol
* CSC#CO.O=CCO, ΔE 49 ± 1 kcal/mol, barrier 51 ± 1 kcal/mol
* CSC=C=O.O=CCO, ΔE 16 ± 1 kcal/mol, barrier 60 ± 1 kcal/mol
* CS[C@@H]1C(=O)O[C@@H]1CO, ΔE -13 ± 1 kcal/mol, barrier 67 ± 1 kcal/mol
* CO.CSC(=C=O)C=O, ΔE 13 ± 1 kcal/mol, barrier 83 ± 2 kcal/mol

C#CC(F)(N=O)OC[SiH3]
* O=NC=C=C(F)OC[SiH3], ΔE 1 ± 1 kcal/mol, barrier 30 ± 1 kcal/mol
* C#CC(=O)F.O=NC[SiH3], ΔE -11 ± 1 kcal/mol, barrier 47 ± 2 kcal/mol
* C#CC1(F)OC[SiH2]N1O, ΔE -41 ± 1 kcal/mol, barrier 48 ± 2 kcal/mol
* C=C=C(F)N=O.O=C[SiH3], ΔE 17 ± 1 kcal/mol, barrier 51 ± 1 kcal/mol
* O=N[C@@]1(F)C=C[C@@H]([SiH3])O1, ΔE -41 ± 1 kcal/mol, barrier 61 ± 2 kcal/mol

CC#CC#C[C@@]12O[C@@H]1[SiH2]2
* CC#CC#CC(=[SiH2])C=O, ΔE -35 ± 1 kcal/mol, barrier 26 ± 2 kcal/mol
* CC#CC#CC(=O)C=[SiH2], ΔE -34 ± 1 kcal/mol, barrier 30 ± 1 kcal/mol
* CC#CC#CC1=[O+]C1[SiH2-], ΔE 28 ± 2 kcal/mol, barrier 35 ± 2 kcal/mol
* CC#CC#CC(=[SiH-])C=[OH+], ΔE -31 ± 1 kcal/mol, barrier 47 ± 1 kcal/mol
* C=C=C=C=C[C@@]12O[C@@H]1[SiH2]2, ΔE 9 ± 1 kcal/mol, barrier 80 ± 1 kcal/mol

C#CN(S)N=C.CNC(=S)CCl
* C=NN(S)C(=C)S/C(CCl)=N/C, ΔE -26 ± 1 kcal/mol, barrier 25 ± 1 kcal/mol

COC[C@@H](O)[C@](C)(O)[SiH3]
* COC/C=C(/C)O.O[SiH3], ΔE -17 ± 1 kcal/mol, barrier 37 ± 1 kcal/mol
* C=C([SiH3])C(O)COC.O, ΔE 12 ± 1 kcal/mol, barrier 69 ± 1 kcal/mol
* C=C(O)C(C)(O)[SiH3].CO, ΔE 14 ± 1 kcal/mol, barrier 78 ± 1 kcal/mol
* CO/C=C/C(C)(O)[SiH3].O, ΔE 13 ± 1 kcal/mol, barrier 79 ± 1 kcal/mol
* CC(=O)[SiH3].COCCO, ΔE 18 ± 1 kcal/mol, barrier 100 ± 1 kcal/mol